Retro-[4+2] cycloaddition, calculated barrier and reaction energy (gas phase, no zero-point energy; products apart; closed-shell steps only)

(barrier, reaction energy; kcal/mol)
O=CC1=C(CF)ONOC1 | C=C(C=O)C(=O)CF.N=O | 18.2 ± 0.8 | 3.4 ± 2.1
C=C=C1N=COCS1 | C=C=C=NC=O.C=S | 47.7 ± 0.6 | 41.2 ± 0.6
CN1CC=CC(N)C1=O | C=C/C=C/N.CN=C=O | 76.7 ± 0.6 | 27.1 ± 0.6
C1=NOOCO1 | C=O.O=CN=O | 16.1 ± 2.0 | -13.8 ± 2.0
ClC1=C=C2NC2CC1 | C=C.ClC#CC1=CN1 | 70.6 ± 0.6 | 48.0 ± 0.6
C=C1CC2=C(Br)C1(S)CCS2 | C=C.C=C1CC(=S)C(Br)=C1S | 20.0 ± 0.8 | -14.9 ± 0.8